Computed reactions, easiest found (gas phase, electronic energies; reactants and products apart; from a machine-learned potential, ±0.7 kcal/mol)

C=CC1C=C1N=C=O
- O=C1CC=CC=C=N1: energy change -20.8 kcal/mol   barrier 25.7 kcal/mol  ([3,3] sigmatropic shift)
- O=C1CC2C=CC2=N1: energy change -18.4 kcal/mol   barrier 25.8 kcal/mol
- C=CC1=CC/1=N/C=O: energy change 3.0 kcal/mol   barrier 62.5 kcal/mol  ([1,5] hydrogen shift)

C=C(NF)OC.PC1C=CC1
- CO/C(C[C@@H]1C[C@@H](P)C1)=N\F: energy change -42.6 kcal/mol   barrier 24.8 kcal/mol  (addition)
- CO/C(C[C@H]1CC[C@@H]1P)=N\F: energy change -43.7 kcal/mol   barrier 25.4 kcal/mol  (addition)
- COC(=N)C[C@H]1C[C@@H](P)[C@H]1F: energy change -90.4 kcal/mol   barrier 32.7 kcal/mol

FC(=S)/N=C\Cl.[O-]/C=C1/[S+]2OC12S
- O=C[C@]1(C(=O)S)SSC(F)=N[C@H]1Cl: energy change -63.3 kcal/mol   barrier -4.7 kcal/mol
- [O-]/C(=C1/[S+]2OC12S)C(Cl)/N=C(/F)S: energy change -27.6 kcal/mol   barrier 30.0 kcal/mol  (addition)

C=CC(C)C#CCC(=O)F
- C[C@H]1C(=C=CC(=O)F)[C@H]1C: energy change 9.3 kcal/mol   barrier 51.3 kcal/mol
- C=CC(C)C#CC=C=O.F: energy change 28.8 kcal/mol   barrier 61.5 kcal/mol  (loss of hydrogen fluoride)
- C=CC(C)c1ccc(F)o1: energy change -11.8 kcal/mol   barrier 69.6 kcal/mol
- C#C.CC=C=CCC(=O)F: energy change 38.0 kcal/mol   barrier 70.0 kcal/mol  (loss of acetylene)
- C=CC1(C)C=C1CC(=O)F: energy change 16.9 kcal/mol   barrier 71.7 kcal/mol
- C=C=C=C(C)C=C.O=CF: energy change 30.1 kcal/mol   barrier 80.2 kcal/mol
- C=C[C@H](C)C1=C=C[C@@H](F)O1: energy change 55.1 kcal/mol   barrier 88.9 kcal/mol

C[C@H]1NC[C@H]1Cl.O=C(F)CO
- C[C@@H]1[C@H](Cl)CN1[C@@](O)(F)CO: energy change -9.4 kcal/mol   barrier 29.1 kcal/mol  (addition)

CC(O)N1CCN=C(Cl)[SiH2]1
- [C-]#[N+]CCN([SiH2]Cl)C(C)O: energy change -15.8 kcal/mol   barrier 30.5 kcal/mol
- CC=O.ClC1=NCCN[SiH2]1: energy change 13.7 kcal/mol   barrier 45.6 kcal/mol  (loss of acetaldehyde)
- CC1NCC/N=C(/Cl)[SiH2]O1: energy change -9.3 kcal/mol   barrier 46.1 kcal/mol
- C=CN1CCN=C(Cl)[SiH2]1.O: energy change 14.9 kcal/mol   barrier 60.7 kcal/mol  (loss of water)
- CC(O)[NH+]1CC=N[C-](Cl)[SiH2]1: energy change 45.4 kcal/mol   barrier 65.5 kcal/mol  (hydrogen shift)
- C.O=CN1CCN=C(Cl)[SiH2]1: energy change -3.6 kcal/mol   barrier 79.6 kcal/mol  (loss of methane)

C=C/C(Cl)=C1\CC[S+]2[BH2-]C12
- C/C=C(/Cl)C1=CC[S+]2[BH2-]C12: energy change -0.2 kcal/mol   barrier 36.4 kcal/mol  ([1,5] hydrogen shift)
- ClC1=CCC12CC[S+]1[BH2-]C12: energy change 6.9 kcal/mol   barrier 41.4 kcal/mol  (ring closure (ring of 4))
- ClC1=CC[S+]2[BH2-]C=C1CC2: energy change 15.4 kcal/mol   barrier 54.3 kcal/mol  ([1,5] shift of a group)
- C=CC(Cl)C1=C[BH2-][S+]=CC1: energy change 12.8 kcal/mol   barrier 66.9 kcal/mol

C[C@H]1O[C@@](N)(NN)NN1C
- CC(O)N(C)/N=C(/N)NN: energy change -4.7 kcal/mol   barrier 28.4 kcal/mol
- CC1OC(NN)=NN1C.N: energy change 4.5 kcal/mol   barrier 64.5 kcal/mol  (loss of ammonia)